[1,3] hydrogen shift: 10 computed examples (gas phase, no zero-point energy; closed-shell steps only)

(reaction energy, barrier; kcal/mol)
C=CCS(C)=O | C=C[CH-][S+](C)O | 23.0 ± 0.4 | 48.0 ± 0.4
C=CC(C(N)=O)S(C)=O | C=CC(C(=N)O)S(C)=O | 16.6 ± 0.6 | 49.7 ± 0.6
C=CCC(C=C)S(C)=O | C=CC[C-](C=C)[S+](C)O | 23.0 ± 0.6 | 52.3 ± 0.6
C=CC(CF)S(C)=O | C=C[C-](CF)[S+](C)O | 22.2 ± 0.6 | 54.5 ± 0.6
C=C(N)C#CCCN | CC(=N)C#CCCN | -3.8 ± 0.6 | 63.4 ± 0.6
Nc1ccc(/C=C\C[SiH3])cc1 | [NH2+]=C1C=CC(=CCC[SiH2-])C=C1 | 48.2 ± 2.2 | 63.5 ± 2.1
CCC(NC)/C(C)=C(\O)F | CC[C@@H](NC)[C@@H](C)C(=O)F | -14.1 ± 0.7 | 65.2 ± 0.7
C=CC(CC(C)=O)S(C)=O | C=CC(/C=C(\C)O)S(C)=O | 10.9 ± 0.7 | 69.3 ± 0.7
BC1OCC(O)=C(N)O1 | BC1OCC(O)=C([NH-])[OH+]1 | 65.3 ± 0.6 | 69.9 ± 0.6
FC/C=C/C[SiH3] | F/C=C/CC[SiH3] | 1.6 ± 0.4 | 76.2 ± 0.5